Easiest reactions found, calculated (gas phase, electronic energies; relative to separate molecules; products apart, ions in contact; closed-shell steps only; from a machine-learned potential)

CC(=O)OCBr.[CH2-][S+](C)C
→ C=O.CC(=O)C[S+](C)C.[Br-]: barrier 2.9 ± 0.7 kcal/mol, ΔE = -23.8 ± 0.8 kcal/mol
→ CC(=O)OCC[S+](C)C.[Br-]: barrier 17.6 ± 0.8 kcal/mol, ΔE = -47.7 ± 0.8 kcal/mol

CSc1cc(=O)[nH]c(=O)[nH]1
→ CSc1cc(O)nc(=O)[nH]1: barrier 43.8 ± 0.7 kcal/mol, ΔE = 11.1 ± 0.7 kcal/mol
→ CSC(=N)C=C=O.N=C=O: barrier 66.3 ± 0.7 kcal/mol, ΔE = 55.0 ± 0.7 kcal/mol
→ CSC1=CC(=O)[NH2+]C([O-])=N1: barrier 81.5 ± 0.7 kcal/mol, ΔE = 40.2 ± 0.7 kcal/mol
→ CSC1=NC(=O)NC(=O)C1: barrier 87.8 ± 0.7 kcal/mol, ΔE = 8.6 ± 0.7 kcal/mol

CC(=O)NCC(=O)NCC(=O)O
→ CC(=O)NCC1=NCC(O)(O)O1: barrier 49.0 ± 0.8 kcal/mol, ΔE = 19.7 ± 0.8 kcal/mol
→ C=C1NCC(O)(NCC(=O)O)O1: barrier 59.3 ± 0.8 kcal/mol, ΔE = 37.6 ± 0.8 kcal/mol
→ CC(=O)N/C=C(/O)NCC(=O)O: barrier 63.5 ± 0.8 kcal/mol, ΔE = 28.8 ± 0.8 kcal/mol
→ CC(=O)NCC(=O)NC=C(O)O: barrier 73.8 ± 0.8 kcal/mol, ΔE = 19.0 ± 0.8 kcal/mol
→ CNC(C)=O.O=C=NCC(=O)O: barrier 90.9 ± 0.8 kcal/mol, ΔE = 21.5 ± 0.8 kcal/mol

CC1(C)CNOC1S
→ CC(C)(C=S)CNO: barrier 35.5 ± 0.6 kcal/mol, ΔE = 10.2 ± 0.6 kcal/mol
→ CC1(C)C[NH+](O)C1[S-]: barrier 49.9 ± 2.1 kcal/mol, ΔE = 22.1 ± 0.6 kcal/mol
→ C=N.CC(C)C(=O)S: barrier 56.0 ± 0.6 kcal/mol, ΔE = -19.3 ± 0.6 kcal/mol
→ CC(C)CNOC=S: barrier 74.2 ± 0.6 kcal/mol, ΔE = 6.8 ± 0.6 kcal/mol

C=C[C@H](Br)[C@@]1(C)CCP1
→ C=C/C=C(/C)CCPBr: barrier 38.8 ± 0.7 kcal/mol, ΔE = -15.7 ± 0.6 kcal/mol
→ C/C=C/Br.CC1=PCC1: barrier 49.7 ± 0.6 kcal/mol, ΔE = 23.1 ± 0.6 kcal/mol
→ C/C=C/Br.C=C1CCP1: barrier 65.3 ± 0.6 kcal/mol, ΔE = 29.0 ± 0.6 kcal/mol

NC=C1CC=CC1
→ N=CC1=CC=CC1.[H][H]: barrier 60.4 ± 0.5 kcal/mol, ΔE = 24.8 ± 0.5 kcal/mol
→ N=CC1CC=CC1: barrier 70.7 ± 0.5 kcal/mol, ΔE = -0.1 ± 0.5 kcal/mol
→ N=C[C@]12CC[C@H]1C2: barrier 73.5 ± 0.5 kcal/mol, ΔE = 24.8 ± 0.5 kcal/mol

C[C@]1(CCl)C[C@H](F)N1C#N
→ C/C(=C\Cl)CC(F)N=C=N: barrier 45.9 ± 0.7 kcal/mol, ΔE = 1.5 ± 0.7 kcal/mol
→ C/C(=C/Cl)CC(F)N=C=N: barrier 46.4 ± 0.7 kcal/mol, ΔE = 0.6 ± 0.7 kcal/mol
→ C=C(CCl)CC(F)N=C=N: barrier 46.9 ± 0.7 kcal/mol, ΔE = 2.9 ± 0.7 kcal/mol
→ C=C(C)CCl.N#C/N=C/F: barrier 58.2 ± 2.1 kcal/mol, ΔE = 20.1 ± 0.7 kcal/mol
→ CC1(CCl)C=CN1C#N.F: barrier 60.4 ± 0.7 kcal/mol, ΔE = 24.9 ± 0.7 kcal/mol
→ C/C(CCl)=N\C#N.C=CF: barrier 71.4 ± 0.7 kcal/mol, ΔE = 21.2 ± 0.7 kcal/mol
→ C[C@]1(CCl)C[C@H](F)N=C=N1: barrier 75.3 ± 2.1 kcal/mol, ΔE = 21.1 ± 0.7 kcal/mol

O=C(C[SiH3])NCc1ccco1
→ O/C(=C\[SiH3])NCc1ccco1: barrier 59.7 ± 0.8 kcal/mol, ΔE = 19.6 ± 0.8 kcal/mol
→ C[SiH3].O=C=NCc1ccco1: barrier 84.9 ± 0.8 kcal/mol, ΔE = 17.8 ± 0.8 kcal/mol

CNC(=O)Cc1cccs1
→ C/N=C(/O)Cc1cccs1: barrier 47.6 ± 0.7 kcal/mol, ΔE = 15.2 ± 0.7 kcal/mol
→ C=C1CC=CS1.CN=C=O: barrier 64.9 ± 0.7 kcal/mol, ΔE = 39.0 ± 0.7 kcal/mol
→ CNC(=O)[C@H]1[C@@H]2C=CS[C@@H]21: barrier 74.6 ± 2.1 kcal/mol, ΔE = 23.5 ± 0.7 kcal/mol
→ C[NH2+]/C([O-])=C\c1cccs1: barrier 75.1 ± 0.7 kcal/mol, ΔE = 38.4 ± 0.7 kcal/mol
→ CN=C=O.Cc1cccs1: barrier 86.5 ± 0.7 kcal/mol, ΔE = 18.4 ± 0.7 kcal/mol
→ CNC(=O)C=C=C/C=C\S: barrier 95.0 ± 0.7 kcal/mol, ΔE = 47.4 ± 0.7 kcal/mol

NCC(=O)OC(=O)NN
→ NCC(=O)O.NN=C=O: barrier 28.1 ± 0.6 kcal/mol, ΔE = 21.4 ± 0.6 kcal/mol
→ NC=C=O.NNC(=O)O: barrier 42.4 ± 0.6 kcal/mol, ΔE = 32.8 ± 0.6 kcal/mol
→ NNC1(O)NCC(=O)O1: barrier 43.8 ± 0.6 kcal/mol, ΔE = 3.2 ± 0.6 kcal/mol
→ N/C=C(/O)OC(=O)NN: barrier 76.5 ± 0.6 kcal/mol, ΔE = 17.3 ± 0.6 kcal/mol

C[C@H]1C[C@@H](CO)[C@@]1(C)N
→ CC(C)C(C)(N)/C=C/O: barrier 75.1 ± 2.1 kcal/mol, ΔE = -1.9 ± 0.6 kcal/mol
→ C=C1C[C@H](C)[C@]1(C)N.O: barrier 75.2 ± 0.6 kcal/mol, ΔE = 12.5 ± 0.6 kcal/mol

C/C(N)=C(\C)C(C)O
→ C/C=C(\C)C(C)=N.O: barrier 35.4 ± 0.6 kcal/mol, ΔE = 6.1 ± 0.6 kcal/mol
→ CC(=N)[C@H](C)[C@@H](C)O: barrier 51.7 ± 0.6 kcal/mol, ΔE = -6.4 ± 0.6 kcal/mol
→ C=C/C(C)=C(/C)N.O: barrier 67.0 ± 0.6 kcal/mol, ΔE = 10.8 ± 0.6 kcal/mol
→ C.C/C(N)=C(\C)C=O: barrier 80.2 ± 0.6 kcal/mol, ΔE = -1.0 ± 0.6 kcal/mol
→ C.CC(=N)/C(C)=C\O: barrier 84.7 ± 0.6 kcal/mol, ΔE = 3.3 ± 0.6 kcal/mol